Easiest reactions found, calculated (electronic energies, gas phase; reactants and products apart; closed-shell steps only)

{"reactant": "C1CO1.CO", "reactions_kcal_mol": [{"product": "COCCO", "barrier": 47.5, "reaction_energy": -30.9, "error": 0.2}, {"product": "C=O.CCO", "barrier": 61.8, "reaction_energy": -20.9, "error": 0.2}]}

---

{"reactant": "CC(C)(C)C1CO1.CO", "reactions_kcal_mol": [{"product": "COCC(O)C(C)(C)C", "barrier": 45.7, "reaction_energy": -28.9, "error": 0.4}, {"product": "COC(CO)C(C)(C)C", "barrier": 45.8, "reaction_energy": -26.2, "error": 0.4}]}

---

{"reactant": "CO.Fc1ccc(C2CO2)cc1", "reactions_kcal_mol": [{"product": "COCC(O)c1ccc(F)cc1", "barrier": 46.4, "reaction_energy": -29.5, "error": 0.8}, {"product": "OC[C@]1(F)C=C[C@@H]([C@@H]2CO2)C=C1", "barrier": 73.2, "reaction_energy": 7.0, "error": 0.9, "type": "addition"}]}

---

{"reactant": "CO.FC(F)C1CO1", "reactions_kcal_mol": [{"product": "COC(CO)C(F)F", "barrier": 51.5, "reaction_energy": -28.7, "error": 0.6}, {"product": "C=O.CC(O)C(F)F", "barrier": 58.8, "reaction_energy": -23.8, "error": 0.6}]}

---

{"reactant": "BrC1CO1.CO", "reactions_kcal_mol": [{"product": "COCC(O)Br", "barrier": 38.9, "reaction_energy": -33.8, "error": 0.4}, {"product": "COC(Br)CO", "barrier": 48.8, "reaction_energy": -35.7, "error": 0.4}]}

---

{"reactant": "CO.COC(=O)C1CO1", "reactions_kcal_mol": [{"product": "CO.O=C(CO)C1CO1", "barrier": 79.5, "reaction_energy": 7.9, "error": 0.4}, {"product": "C1CO1.COC(=O)OC", "barrier": 81.9, "reaction_energy": -5.5, "error": 0.4}]}

---

{"reactant": "CN=[N+]=[N-].OC1CO1", "reactions_kcal_mol": [{"product": "C[N-][N+]1=NCC(O)O1", "barrier": 52.1, "reaction_energy": 2.0, "error": 0.6}]}

---

{"reactant": "CN=[N+]=[N-].c1ccc(C2CO2)cc1", "reactions_kcal_mol": [{"product": "CN1N=N[C@@]2([C@H]3CO3)C=CC=C[C@@H]12", "barrier": 34.8, "reaction_energy": 5.1, "error": 0.9, "type": "[3+2] cycloaddition"}]}

---

{"reactant": "CN=[N+]=[N-].NC1CO1", "reactions_kcal_mol": [{"product": "C=N/N=N/C.NC=O", "barrier": 47.1, "reaction_energy": -19.5, "error": 0.6}, {"product": "C/N=[N+]1/[N-]CC(N)O1", "barrier": 58.8, "reaction_energy": 8.1, "error": 0.6}, {"product": "C/N=N\\N.N=CC=O", "barrier": 60.0, "reaction_energy": -5.4, "error": 0.6}]}

---

{"reactant": "COO.c1ccc(C2CO2)cc1", "reactions_kcal_mol": [{"product": "COOC(CO)c1ccccc1", "barrier": 37.3, "reaction_energy": -30.6, "error": 0.5}, {"product": "COO[C@@H]1C=CC=C([C@@H]2CO2)C1", "barrier": 58.6, "reaction_energy": 15.0, "error": 0.5, "type": "addition"}, {"product": "OOCC1(C2CO2)C=CCC=C1", "barrier": 73.4, "reaction_energy": 9.2, "error": 0.5, "type": "addition"}]}

---

{"reactant": "C=COC.C[Si](C)(C)C1CO1", "reactions_kcal_mol": [{"product": "CO[C@@H](C)[C@H]1O[C@H]1[Si](C)(C)C", "barrier": 85.5, "reaction_energy": -24.8, "error": 0.8, "type": "addition"}]}

---

{"reactant": "C=COC.Fc1ccc(C2CO2)cc1", "reactions_kcal_mol": [{"product": "CO[C@@H]1C[C@H]2C=C(F)[C@@H]1C=C2[C@@H]1CO1", "barrier": 37.8, "reaction_energy": 4.4, "error": 1.0, "type": "[4+2] cycloaddition"}, {"product": "CO[C@@H]1C[C@H]2C=C(F)[C@@H]1C=C2[C@H]1CO1", "barrier": 38.6, "reaction_energy": 4.7, "error": 1.0, "type": "[4+2] cycloaddition"}, {"product": "CO[C@@H]1C[C@H]2C=C([C@@H]3CO3)[C@@H]1C=C2F", "barrier": 40.8, "reaction_energy": 4.7, "error": 1.0, "type": "[4+2] cycloaddition"}]}